Addition: 10 computed examples (gas phase, no zero-point energy; relative to separate molecules; closed-shell steps only)

(reaction energy; kcal/mol)
C=C=NC(C)=N.N#C[BH-]=C=[NH2+] | CC(=N)/N=C(/C)[BH-](C#N)C#[NH+] | -55.3 ± 0.8
C#[N+][O-].ClCc1ccncc1 | [O-][N+]#CC1C=C(CCl)CC=N1 | 7.2 ± 0.8
CBC.ClCCc1ccccc1 | CB(C)[C@H]1C=C[C@H](CCCl)C=C1 | 3.9 ± 0.9
C=CCCCl.C=[N+](C)[O-] | C=CCC(Cl)CN(C)O | -21.8 ± 0.6
N=CC(N)CO.NC1=CCC1=O | N[C@@H](/C=N\[C@]1(N)CCC1=O)CO | -12.7 ± 0.8
C=C/C=C/OC.N#CCCCl | C/C=C\[C@@H](OC)[C@@H](Cl)CC#N | -19.7 ± 0.8
CS.N#Cc1ccc(CCl)cc1 | CSC1(CCl)C=CC(C#N)=CC1 | 10.0 ± 0.8
C=CCCCl.[SiH4] | CC([SiH3])CCCl | -29.8 ± 0.4
C=P.NCCCl | CPC(Cl)CN | -28.8 ± 0.4
C=CO.FCCCl | OCCC(F)CCl | -23.6 ± 0.5